Computed reactions, easiest found (electronic energies, gas phase; products apart; from a machine-learned potential)

reaction, reaction energy, barrier (kcal/mol)
CC(=O)OCC(F)C#N -> C=C(F)C#N.CC(=O)O | 12.8 ± 0.6 | 52.0 ± 0.6
CC(=O)OCC(F)C#N -> CC(=O)O/C=C/C#N.F | 5.8 ± 0.6 | 69.3 ± 0.6
CC(=O)OCC(F)C#N -> CC(=O)O/C=C\C#N.F | 5.4 ± 0.6 | 69.7 ± 0.6
CC(=O)OCC(F)C#N -> C=C(O)OCC(F)C#N | 27.1 ± 0.6 | 75.4 ± 0.6
CC(=O)OCC(F)C#N -> C=C=O.N#CC(F)CO | 38.7 ± 0.6 | 76.9 ± 0.6
CC(=O)OCC(F)C#N -> C=O.CC(=O)N=C=CF | 62.0 ± 0.6 | 78.4 ± 0.7
N#CCC[N+](=O)[O-] -> C=CC#N.O=NO | 16.2 ± 0.5 | 46.7 ± 0.5
N#CCC[N+](=O)[O-] -> N#CC/C=[N+](\[O-])O | 12.1 ± 0.5 | 64.8 ± 0.5
N#CCC[N+](=O)[O-] -> N#CCCON=O | 0.6 ± 0.5 | 66.7 ± 0.5
N#CCC[N+](=O)[O-] -> N#CC/C=[N+](/[O-])O | 14.1 ± 0.5 | 69.1 ± 0.5
COCC(C#N)C(=O)O -> COCC=C=N.O=C=O | 16.6 ± 0.6 | 47.0 ± 0.6
COCC(C#N)C(=O)O -> C=CC#N.CO.O=C=O | 7.0 ± 0.6 | 49.0 ± 0.6
COCC(C#N)C(=O)O -> COCC(=C=O)C#N.O | 34.4 ± 0.6 | 75.6 ± 0.6
COCC(C#N)C(=O)O -> COCC(=C=N)C(=O)O | 17.4 ± 0.6 | 83.6 ± 0.6
COCC(C#N)C(=O)O -> C.N#CC(C=O)C(=O)O | 4.0 ± 0.6 | 88.7 ± 2.1
COCC(C#N)C(=O)O -> N=C1COCC1C(=O)O | -4.6 ± 0.6 | 96.0 ± 0.7